Calculated relative energies of isomers, kJ/mol (gas phase, no zero-point energy; best shapes found; from a machine-learned potential, ±3 kJ/mol)

CC[Si@]1(C)S[C@@H]1C(C)=S < CC[Si]1(C)S/C1=C(\C)S < CC[SiH](C)C(=S)C(C)=S < C=C(S)C(=S)[SiH](C)CC < C=C1S[C@]1(S)[Si@@H](C)CC
0, 24, 90, 99, 131

CC[C@]1(CCCO)S[C@@H]1C < CC[C@]1(CCCO)S[C@H]1C < C=CC(S)(CC)CCCO
0, 1, 38

C/C=C(\N)C(C)NP < C/C(P)=C(\N)C(C)N < CC(=P)[C@H](N)[C@H](C)N < C/C(P)=C(\[NH3+])[C-](C)N
0, 3, 34, 241

C=C(C)[C@H](C)[C@@H](F)CC < C[C@H]1[C@H](F)[C@@H](C)C1(C)C < CCC(C)(C)/C(C)=C/F < C=C[C@H](F)[C@@H](C)C(C)C
0, 2, 12, 18